Computed reactions, easiest found (gas phase, electronic energies; products apart; closed-shell steps only)

{"reactant": "CN(C)C[C@H](O)[C@H](O)[C@H]1CO1", "reactions_kcal_mol": [{"product": "CN(C)C[C@H](O)[C@H](O)CC=O", "barrier": 60.7, "reaction_energy": -23.4, "error": 2.1}, {"product": "CN(C)CCO.O=CC1CO1", "barrier": 81.3, "reaction_energy": 21.1, "error": 0.8}]}
{"reactant": "CC(C)(C)CC(O)CO", "reactions_kcal_mol": [{"product": "CC(C)(C)C/C=C\\O.O", "barrier": 74.1, "reaction_energy": 10.3, "error": 0.4, "type": "loss of water"}, {"product": "C=C(O)CC(C)(C)C.O", "barrier": 78.8, "reaction_energy": 7.0, "error": 0.4, "type": "loss of water"}, {"product": "CC(C)(C)CC=O.CO", "barrier": 85.0, "reaction_energy": 17.1, "error": 0.4, "type": "loss of methanol"}, {"product": "CC(C)(C)C.O=CCO", "barrier": 88.3, "reaction_energy": 12.4, "error": 0.4}]}
{"reactant": "OCCCC(O)CO", "reactions_kcal_mol": [{"product": "C=CCC(O)CO.O", "barrier": 71.0, "reaction_energy": 12.9, "error": 0.3, "type": "loss of water"}, {"product": "O.OC/C=C\\CCO", "barrier": 72.1, "reaction_energy": 17.3, "error": 0.3, "type": "loss of water"}, {"product": "O.OC/C=C/CCO", "barrier": 74.0, "reaction_energy": 16.8, "error": 0.3, "type": "loss of water"}, {"product": "O.O/C=C/CCCO", "barrier": 78.3, "reaction_energy": 13.8, "error": 0.3, "type": "loss of water"}, {"product": "C=O.CCC(O)CO", "barrier": 92.1, "reaction_energy": 21.3, "error": 0.3, "type": "loss of formaldehyde"}, {"product": "CC(O)CCC=O.O", "barrier": 93.8, "reaction_energy": 0.9, "error": 0.3, "type": "loss of water"}, {"product": "CCCO.O=CCO", "barrier": 99.0, "reaction_energy": 17.1, "error": 0.3}, {"product": "C=O.OCCCCO", "barrier": 109.1, "reaction_energy": 23.8, "error": 0.3, "type": "loss of formaldehyde"}]}
{"reactant": "CO[C@H](O)[C@H](O)CO", "reactions_kcal_mol": [{"product": "CO.O=CC(O)CO", "barrier": 47.1, "reaction_energy": 14.9, "error": 0.3, "type": "loss of methanol"}, {"product": "CO/C=C(\\O)CO.O", "barrier": 72.2, "reaction_energy": 18.4, "error": 0.3, "type": "loss of water"}, {"product": "C=C(O)C(O)OC.O", "barrier": 78.2, "reaction_energy": 11.5, "error": 0.3, "type": "loss of water"}, {"product": "CO/C(O)=C/CO.O", "barrier": 86.1, "reaction_energy": 12.5, "error": 0.3, "type": "loss of water"}, {"product": "COC=O.OCCO", "barrier": 89.8, "reaction_energy": 5.0, "error": 0.3}]}
{"reactant": "CC(=O)O[C@H](O)[C@@H](C)O", "reactions_kcal_mol": [{"product": "CC(=O)O.CC(O)C=O", "barrier": 21.9, "reaction_energy": 11.2, "error": 0.4, "type": "loss of acetic acid"}, {"product": "C[C@H]1O[C@@](C)(O)O[C@@H]1O", "barrier": 45.7, "reaction_energy": 4.8, "error": 0.4}, {"product": "C=C(O)O[C@H](O)[C@@H](C)O", "barrier": 74.1, "reaction_energy": 28.1, "error": 0.4, "type": "[1,3] hydrogen shift"}]}
{"reactant": "C=C(C)CC(O)CO", "reactions_kcal_mol": [{"product": "CC1(C)CC(O)CO1", "barrier": 53.8, "reaction_energy": -12.2, "error": 0.3}, {"product": "C[C@H]1CO[C@H](CO)C1", "barrier": 76.5, "reaction_energy": -8.1, "error": 0.3}, {"product": "C[C@H]1CO[C@@H](CO)C1", "barrier": 82.0, "reaction_energy": -8.4, "error": 0.4}, {"product": "C=C(C)CC=O.CO", "barrier": 86.8, "reaction_energy": 17.8, "error": 0.3, "type": "loss of methanol"}, {"product": "C=C(C)C.O=CCO", "barrier": 89.8, "reaction_energy": 13.5, "error": 0.3}]}